Isomers, calculated energies in kcal/mol (gas phase, electronic energies; best shapes found; ±0.6 kcal/mol)

isomer,energy
C=C1ONCN=C1C(=O)O,0
CC(=O)C(=C=O)N(O)C=N,13
C=C1ONCN(O)C1=C=O,64
C=C(C#CO)ONCN=O,108

---

isomer,energy
FC(F)(F)N1C=CNC=C1,0
FC(F)(F)[N+]1=CCN=C[CH-]1,22
FC(F)(F)N1[C@H]2C=[NH+][CH-][C@H]21,36
FC(F)(F)N1[C]CNC=C1,38

---

isomer,energy
O=C/C=C1/CCNCS1,0
O/C=C\[C@]12CCN[C@H]1S2,2
CNCCC(=S)C=C=O,14
C=NCC/C(S)=C/C=O,16
C=NCCC(=S)CC=O,18
C=NCSC(=C)CC=O,23

---

isomer,energy
N=COC(F)(C=O)N=O,0
O=N[C@]1(F)O[C@H]2NO[C@H]21,58
O=N[C@@]([O-])(F)[C@H]1C=[NH+]O1,79

---

isomer,energy
C=COC(C)[SiH2]O,0
C[SiH2]C(C)OC=O,1
C[C@H]1O[C@@H](O)C[SiH2]1,10
CC(O)[SiH2]CC=O,15
C=C[SiH2]CC(O)O,15
CC(O)[SiH2]/C=C/O,22

---

isomer,energy
NC(=S)CCF,0
N=C(S)CCF,12
N/C(S)=C/CF,17
[NH3+]/C([S-])=C/CF,38